Computed activation energies (electronic energies, gas phase; relative to separate molecules; from a machine-learned potential, ±4 kJ/mol)

Start: O=[O+][O-].OB(O)CN=C=S
→ OB(O)CN1OOOC1=S: Ea = 138 kJ/mol  ([3+2] cycloaddition)